Easiest reactions found, calculated (electronic energies, gas phase; closed-shell steps only; from a machine-learned potential)

{"reactant": "CC1=NC(=O)CC1(C)CCl", "reactions_kcal_mol": [{"product": "CC1=NC(O)=CC1(C)CCl", "reaction_energy": 13.4, "barrier": 77.4, "error": 0.7, "type": "[1,3] hydrogen shift"}, {"product": "COC1=NC(C)=C(CCl)C1", "reaction_energy": 18.0, "barrier": 85.6, "error": 2.1, "type": "[1,5] shift of a group"}, {"product": "CC(=N)C(C)(C=C=O)CCl", "reaction_energy": 29.9, "barrier": 88.0, "error": 0.7}, {"product": "C=C(N=C=O)C(C)(C)CCl", "reaction_energy": 10.6, "barrier": 115.7, "error": 0.7}]}